Calculated reactions (gas phase, electronic energies; machine-learned potential, ±0.6 kcal/mol)

Reactant: S=C1CC=N/C(=N\S)S1
Product: S=C1CC=[NH+]/C(=N\[S-])S1
Barrier: 24 kcal/mol

Reactant: S=C1CC=N/C(=N\S)S1
Product: C=CN=C=NS.S=C=S
Barrier: 49 kcal/mol

Reactant: S=C1CC=N/C(=N\S)S1
Product: S/N=c1\nccc(S)s1
Barrier: 51 kcal/mol

Reactant: S=C1CC=N/C(=N\S)S1
Product: S=C1CC(N=C=NS)S1
Barrier: 58 kcal/mol

Reactant: S=C1CC=N/C(=N\S)S1
Product: S=NC1=NCCC(=S)S1
Barrier: 60 kcal/mol

Reactant: S=C1CC=N/C(=N\S)S1
Product: S=c1ccnc(NS)s1
Barrier: 68 kcal/mol

Reactant: S=C1CC=N/C(=N\S)S1
Product: S=C=C/C=N\C(=S)NS
Barrier: 78 kcal/mol